[1,3] hydrogen shift, calculated (gas phase, no zero-point energy; closed-shell steps only; ±0.6 kcal/mol)

(barrier, reaction energy; kcal/mol)
CC(=S)[C@@H](C)[C@H](C)NNS → CC(=S)[C@@H](C)[C@H](C)[NH2+]N[S-]: 32, +23
NC(N)(CF)C(=O)S → NC(N)(CF)C(O)=S: 35, +3
CC(=S)N[C@@H]1C[C@@H]1C → C/C(S)=N\[C@@H]1C[C@@H]1C: 38, +11
C=C1CCN[SiH2]C1=C=O → C=C1CCN[SiH]=C1C=O: 44, +15
CC(=C=CO)C(C)(C)N → C/C(=C/C=O)C(C)(C)N: 49, -20
C=NC(=O)CC(=C)Br → C=N/C(O)=C\C(=C)Br: 64, +14
CC/N=C(/C)CP → C=C(CP)NCC: 64, +2
CC(C=S)/C(=C/O)C/N=C/Br → C[C@@H](C=S)[C@@H](C=O)C/N=C/Br: 69, -3
CS/N=C(\O)CC(C)=N → C=C(N)C/C(O)=N/SC: 69, +2
CC1=C(C)CC(N)=C1 → Cc1cc([NH3+])[cH-]c1C: 72, +41